Computed reactions, easiest found (gas phase, no zero-point energy; products apart; closed-shell steps only; from a machine-learned potential)

**CC(=O)CCOCOCC1CCC1**
* C/C(O)=C/COCOCC1CCC1, activation energy 291 ± 2 kJ/mol, ΔE 31 ± 2 kJ/mol
* C=C.C=CCOCOCCC(C)=O, activation energy 303 ± 9 kJ/mol, ΔE 110 ± 2 kJ/mol
* C=C=O.CCOCOCC1CCC1, activation energy 389 ± 2 kJ/mol, ΔE 131 ± 2 kJ/mol
* CC(=O)CCOC=O.CC1CCC1, activation energy 394 ± 2 kJ/mol, ΔE -47 ± 2 kJ/mol


**C=C(C)C(C=O)/C=C/C1CCC1**
* C=C(C)[C@]1(C=O)C[C@H]1C1CCC1, activation energy 244 ± 2 kJ/mol, ΔE 8 ± 2 kJ/mol


**[NH2+]=C1CC([O-])=C=C1N=O**
* C=C(N)C(=C=C=O)N=O, activation energy 46 ± 9 kJ/mol, ΔE -62 ± 9 kJ/mol
* N=C1CC(O)=C=C1N=O, activation energy 230 ± 9 kJ/mol, ΔE 53 ± 9 kJ/mol
* NC1=CC(O)=C=C1N=O, activation energy 251 ± 9 kJ/mol, ΔE -3 ± 9 kJ/mol


**O=C[C@H](/C=C/[C@H]1CO1)Oc1ccccc1**
* CC(=O)/C=C/C(C=O)Oc1ccccc1, activation energy 269 ± 9 kJ/mol, ΔE -121 ± 3 kJ/mol